Computed reactions, easiest found (gas phase, electronic energies; products apart; machine-learned potential)

Start: CNC(C=N)/C(C)=C(\O)N=O
→ CN[C@H]1[C@@H](N)[C@@]1(C)C(=O)N=O: energy change 52 ± 9 kJ/mol   Ea = 92 ± 9 kJ/mol
→ C/[NH+]=C(/C=N)C(C)/C(O)=N/[O-]: energy change 102 ± 9 kJ/mol   Ea = 239 ± 3 kJ/mol  ([1,2] hydrogen shift)
→ C=N.CN/C=C(/C)C(=O)N=O: energy change 64 ± 9 kJ/mol   Ea = 250 ± 3 kJ/mol
→ C=C1[C@H](NC)CN[C@]1(O)N=O: energy change -7 ± 3 kJ/mol   Ea = 305 ± 9 kJ/mol
→ C/C(=C(/O)N=O)C1CNCN1: energy change -31 ± 3 kJ/mol   Ea = 376 ± 9 kJ/mol